Retro-[2+2] cycloaddition, calculated (electronic energies, gas phase; products apart; closed-shell steps only; machine-learned potential)

(barrier, reaction energy; kcal/mol)
C=C1S[C@]2(C)NNSO[C@H]12 | C=C=S.Cc1cos[nH][nH]1 | 35.5 ± 0.7 | 37.8 ± 0.7
C=N[C@]1(C)C[C@H](C)O1 | C=NC(=C)C.CC=O | 49.3 ± 0.6 | 13.3 ± 0.6
C=C(O)C1CCC1=O | C=C.C=C(O)C=C=O | 51.2 ± 0.3 | 26.6 ± 0.3
NOCC1OC(=S)S1 | NOCC=S.O=C=S | 35.0 ± 0.6 | -10.1 ± 0.6
C[C@]1(Cl)NO[C@H]1N | CC(=N)Cl.NC=O | 46.3 ± 2.1 | -46.8 ± 0.5
C=C(N)C1(O)COC1=O | C=C(N)C(=C)O.O=C=O | 41.8 ± 0.6 | -19.2 ± 0.6
C=C(N)C1(O)COC1=O | C=C(N)C(O)=C=O.C=O | 62.6 ± 0.6 | 43.3 ± 0.6
C=C(C)C1(N)CC=N1 | C#N.C=C(C)C(=C)N | 53.3 ± 2.1 | -1.7 ± 0.6
CC(C)/N=C1\CCC1C | C=C.CC=C=NC(C)C | 65.9 ± 0.6 | 32.0 ± 0.6
CN(C)C1(C)CCO1 | C=C(C)N(C)C.C=O | 32.0 ± 0.6 | 13.0 ± 0.6
C[C@]1(Cl)C(O)=N[C@H]1N | C/C(Cl)=C/N.N#CO | 51.4 ± 0.6 | 16.8 ± 0.6
NOCC1OC(=S)S1 | NOCC=O.S=C=S | 42.0 ± 0.6 | -4.8 ± 0.6